[1,6] hydrogen shift: 5 computed examples (gas phase, no zero-point energy; ±3 kJ/mol)

barrier, reaction energy in kJ/mol
CC(=[NH2+])C/C(O)=N/[S-] | C=C(N)C/C(O)=N/S | 55 | -92
CC(=[NH2+])C/C(O)=N/[S-] | CC(=N)C/C(O)=N/S | 82 | -102
C=CC(=C=NS)C(=C)C | C=C(C)/C(C#[N+][S-])=C/C | 135 | -71
C/N=C\C(C#CN)=N\C=O | C/[NH+]=C\C(=C=C=N)/N=C\[O-] | 178 | 65
C1=CC#CCCCN=1 | [C]1C=C=C=CCCN1 | 203 | 76